Computed reactant, transition state and product (electronic energies, gas phase; machine-learned potential, ±0.7 kcal/mol)

CC/C=C/C1CN(F)BO1 → CC/C=C/C1C=[NH+][BH-](F)O1

Start (Å)
C 0.88 -2.76 1.64
C 0.73 -2.23 0.21
C 0.28 -0.80 0.19
C 0.94 0.18 -0.43
C 0.52 1.61 -0.52
C -0.72 2.02 0.30
N -1.74 1.79 -0.69
F -2.98 2.31 -0.34
B -1.20 1.98 -2.00
O 0.16 1.88 -1.91
H 1.65 -2.20 2.17
H 1.16 -3.81 1.64
H -0.05 -2.66 2.19
H 1.67 -2.32 -0.33
H -0.01 -2.84 -0.32
H -0.65 -0.59 0.72
H 1.85 -0.06 -0.97
H 1.36 2.26 -0.29
H -0.68 3.07 0.59
H -0.85 1.40 1.19
H -1.79 2.16 -3.00

Saddle point (Å), 20.9 kcal/mol above the start
C 0.25 -2.58 1.95
C 0.46 -2.21 0.48
C 0.18 -0.76 0.22
C 1.02 0.06 -0.41
C 0.75 1.51 -0.73
C -0.34 2.13 0.14
N -1.50 2.36 -0.56
F -1.86 0.71 -1.49
B -1.13 1.88 -2.02
O 0.27 1.72 -2.04
H 0.92 -2.02 2.59
H 0.42 -3.64 2.11
H -0.78 -2.36 2.26
H 1.47 -2.45 0.17
H -0.22 -2.81 -0.14
H -0.78 -0.40 0.56
H 1.97 -0.32 -0.77
H 1.69 2.06 -0.62
H -0.22 3.26 0.10
H -0.42 1.87 1.20
H -1.64 2.38 -2.97

Product (Å), -64.1 kcal/mol from the start
C 0.09 -2.52 2.10
C 0.29 -2.26 0.61
C 0.17 -0.81 0.27
C 1.10 -0.09 -0.35
C 0.95 1.35 -0.75
C -0.06 2.06 0.11
N -1.04 2.48 -0.58
F -1.81 0.92 -2.24
B -0.89 1.96 -2.15
O 0.50 1.53 -2.06
H 0.83 -1.98 2.69
H 0.17 -3.58 2.33
H -0.90 -2.18 2.41
H 1.27 -2.62 0.29
H -0.45 -2.82 0.04
H -0.78 -0.34 0.54
H 2.03 -0.57 -0.66
H 1.91 1.86 -0.63
H -1.81 2.95 -0.14
H 0.03 2.20 1.18
H -1.09 2.85 -2.92

Bond lengths, start to saddle to product (Å; atoms in order): C6–H19 1.09, 1.14, 1.99; N7–F8 1.39, 1.92, 2.40; N7–H19 2.10, 1.70, 1.01; F8–B9 2.46, 1.47, 1.39